Easiest reactions found, calculated (gas phase, no zero-point energy; products apart; closed-shell steps only; machine-learned potential, ±0.6 kcal/mol)

CON(CN)CC#N
→ CO.N#CC/N=C/N: Ea = 63.5 kcal/mol   ΔE = -29.1 kcal/mol  (loss of methanol)
→ C=C=N.CO/N=C/N: Ea = 64.3 kcal/mol   ΔE = 26.7 kcal/mol
→ CON1CNC(=N)C1: Ea = 66.1 kcal/mol   ΔE = -4.4 kcal/mol
→ COCN(N)CC#N: Ea = 86.1 kcal/mol   ΔE = -10.4 kcal/mol